Easiest computed reactions found for C#CC=C=C, by partner (electronic energies, gas phase; relative to separate molecules; from a machine-learned potential, ±0.7 kcal/mol)

| partner | products | barrier (kcal/mol) | reaction energy (kcal/mol) |
|---|---|---|---|
| dimethylborane | C#CC(C=C)B(C)C | 5.0 | -44.8 |
| phosphaethene | C=C1C=C=CCP1 | 9.4 | -43.5 |
| imidazole | C=C=CC1=C[C@H]2N=C[C@@H]1N2 | 31.4 | -10.5 |
| hydrogen chloride | C=C=CC(=C)Cl | 32.3 | -32.5 |
| pyridine | C=C=CC1=C[C@H]2C=C[C@@H]1N=C2 | 34.9 | -16.8 |
| pyrrole | C=C1C=C=C[C@H]2NC=C[C@@H]12 | 35.0 | -7.9 |
| trimethylamine | C#C/C=C/CCN(C)C | 35.1 | -37.1 |
| aniline | C=CC=C=CC1C=CC(=N)C=C1 | 39.5 | -13.9 |